Calculated reactions, lowest barriers found (gas phase, no zero-point energy; relative to separate molecules; products apart, ions in contact; closed-shell steps only; from a machine-learned potential)

Reactant: COCC[O+](C)[BH2-]O
Product: C.COCCOBO
Barrier: 2.81 ± 0.03 eV
Reaction energy: -2.18 ± 0.02 eV

Reactant: C[C@]1(F)NO[C@]1(N)O
Product: CC(F)(NO)C(N)=O
Barrier: 1.04 ± 0.02 eV
Reaction energy: -1.01 ± 0.02 eV

Reactant: C[C@]1(F)NO[C@]1(N)O
Product: CC(=N)F.NC(=O)O
Barrier: 1.70 ± 0.03 eV
Reaction energy: -2.56 ± 0.02 eV

Reactant: C[C@]1(F)NO[C@]1(N)O
Product: CC(F)(NO)C(=N)O
Barrier: 1.87 ± 0.02 eV
Reaction energy: -0.44 ± 0.02 eV

Reactant: C[C@]1(F)NO[C@]1(N)O
Product: CC1=NOC1(N)O.F
Barrier: 2.14 ± 0.02 eV
Reaction energy: 0.37 ± 0.02 eV

Reactant: C[C@]1(F)NO[C@]1(N)O
Product: CC1(F)NOC1=N.O
Barrier: 2.64 ± 0.02 eV
Reaction energy: 0.64 ± 0.02 eV

Reactant: C=C(S)O/C=C/CF
Product: C=C=S.O=CCCF
Barrier: 1.38 ± 0.02 eV
Reaction energy: 0.31 ± 0.02 eV

Reactant: C=C(S)O/C=C/CF
Product: C=C=S.O/C=C/CF
Barrier: 1.88 ± 0.02 eV
Reaction energy: 0.63 ± 0.02 eV

Reactant: C=C(S)O/C=C/CF
Product: CC(=S)O/C=C/CF
Barrier: 2.13 ± 0.02 eV
Reaction energy: -0.67 ± 0.02 eV

Reactant: C=C(S)O/C=C/CF
Product: C#CS.O=CCCF
Barrier: 2.63 ± 0.02 eV
Reaction energy: 0.99 ± 0.03 eV

Reactant: C=C(S)O/C=C/CF
Product: O=C(S)C/C=C/CF
Barrier: 2.80 ± 0.02 eV
Reaction energy: -1.13 ± 0.02 eV

Reactant: C=CCCBN.NC(F)CO
Product: NBCCCCOCC(N)F
Barrier: 2.64 ± 0.03 eV
Reaction energy: -0.47 ± 0.03 eV

Reactant: C=CCCBN.NC(F)CO
Product: C[C@H](CCBN)N[C@@H](F)CO
Barrier: 2.68 ± 0.03 eV
Reaction energy: -0.81 ± 0.03 eV

Reactant: C=CCCBN.NC(F)CO
Product: C[C@H](CCBN)N[C@H](F)CO
Barrier: 2.85 ± 0.03 eV
Reaction energy: -0.82 ± 0.03 eV

Reactant: C=CCCBN.NC(F)CO
Product: NBCCCCC(N)(F)CO
Barrier: 3.95 ± 0.04 eV
Reaction energy: -1.08 ± 0.03 eV

Reactant: C=C(N)N(C)/N=C/CC
Product: C=C([NH-])[NH+](C)/N=C/CC
Barrier: 2.17 ± 0.03 eV
Reaction energy: 1.69 ± 0.03 eV

Reactant: C=C(N)N(C)/N=C/CC
Product: C=C=N.CC[CH-]/[NH+]=N\C
Barrier: 2.30 ± 0.03 eV
Reaction energy: 2.13 ± 0.03 eV

Reactant: C=C(N)N(C)/N=C/CC
Product: CC/C=N/N(C)C(C)=N
Barrier: 2.51 ± 0.03 eV
Reaction energy: -0.51 ± 0.03 eV

Reactant: C=C(N)N(C)/N=C/CC
Product: C#CN.CCC/N=N/C
Barrier: 3.39 ± 0.03 eV
Reaction energy: 1.91 ± 0.03 eV

Reactant: C=CC(NO)ON(C)S
Product: C=CC(O)NO.CN=S
Barrier: 2.13 ± 0.03 eV
Reaction energy: -0.25 ± 0.09 eV

Reactant: C=CC(NO)ON(C)S
Product: C=CC(=N)ON(C)S.O
Barrier: 2.81 ± 0.03 eV
Reaction energy: -1.60 ± 0.03 eV

Reactant: C=C1CC[C@H]2C[C@@]12O
Product: CC1=C(O)CC=CC1
Barrier: 2.90 ± 0.02 eV
Reaction energy: -0.71 ± 0.01 eV

Reactant: C=C1CC[C@H]2C[C@@]12O
Product: C=C1CCC(C)C1=O
Barrier: 2.93 ± 0.02 eV
Reaction energy: -0.96 ± 0.01 eV

Reactant: C=C1CC[C@H]2C[C@@]12O
Product: C=C1CCCCC1=O
Barrier: 3.02 ± 0.01 eV
Reaction energy: -0.97 ± 0.01 eV

Reactant: C=C1CC[C@H]2C[C@@]12O
Product: OC1=C2CCC(C1)C2
Barrier: 3.53 ± 0.09 eV
Reaction energy: 2.39 ± 0.09 eV

Reactant: C=C1CC[C@H]2C[C@@]12O
Product: C=C1CCC2C=C12.O
Barrier: 3.78 ± 0.02 eV
Reaction energy: 2.39 ± 0.01 eV

Reactant: C=C1CC[C@H]2C[C@@]12O
Product: C=C1CCC2=C1C2.O
Barrier: 4.06 ± 0.02 eV
Reaction energy: 2.64 ± 0.01 eV

Reactant: C=C1CC[C@H]2C[C@@]12O
Product: C=CCCC1CC1=O
Barrier: 4.08 ± 0.02 eV
Reaction energy: 1.01 ± 0.01 eV

Reactant: C=NBC(C)(N)F
Product: C=NBC(C)=N.F
Barrier: 1.76 ± 0.02 eV
Reaction energy: 0.55 ± 0.02 eV

Reactant: C=NBC(C)(N)F
Product: B=NC.CC(=N)F
Barrier: 2.18 ± 0.02 eV
Reaction energy: 0.52 ± 0.02 eV

Reactant: C=NBC(C)(N)F
Product: B=NC.C=C(N)F
Barrier: 2.41 ± 0.02 eV
Reaction energy: 1.02 ± 0.02 eV

Reactant: C=NBC(C)(N)F
Product: BN=C.CC(=N)F
Barrier: 2.87 ± 0.02 eV
Reaction energy: 0.86 ± 0.02 eV

Reactant: CNC(F)N(C)N
Product: C/N=C/N(C)N.F
Barrier: 1.04 ± 0.02 eV
Reaction energy: 0.38 ± 0.02 eV

Reactant: C/C(O)=C(/N)O.CSC1=CNC1
Product: CS[C@H]1CN[C@@H]1[C@@](C)(O)C(N)=O
Barrier: 0.50 ± 0.04 eV
Reaction energy: -2.41 ± 0.04 eV

Reactant: C/C(O)=C(/N)O.CSC1=CNC1
Product: C=C(O)[C@](N)(O)[C@H]1NC[C@@H]1SC
Barrier: 1.31 ± 0.04 eV
Reaction energy: -1.37 ± 0.04 eV

Reactant: C/C(O)=C(/N)O.CSC1=CNC1
Product: CSC1(C(C)(O)C(=N)O)CNC1
Barrier: 1.53 ± 0.04 eV
Reaction energy: -1.57 ± 0.04 eV

Reactant: CCCN(S)OC(C)(C)N
Product: CC(C)(N)O.CCCN=S
Barrier: 1.64 ± 0.03 eV
Reaction energy: -0.13 ± 0.09 eV

Reactant: CCCN(S)OC(C)(C)N
Product: CC(C)(N)[O-].CCCN=[SH+]
Barrier: 2.00 ± 0.09 eV
Reaction energy: 1.92 ± 0.09 eV

Reactant: CC(=O)OC(C)O[N+](=O)[O-]
Product: CC(=O)O[N+](=O)[O-].CC=O
Barrier: 1.73 ± 0.03 eV
Reaction energy: 0.90 ± 0.03 eV

Reactant: CC(=O)OC(C)O[N+](=O)[O-]
Product: CC(=O)OC(C)=O.O=NO
Barrier: 1.86 ± 0.03 eV
Reaction energy: -1.13 ± 0.03 eV

Reactant: CC(=O)OC(C)O[N+](=O)[O-]
Product: C=COC(C)=O.O=[N+]([O-])O
Barrier: 1.92 ± 0.03 eV
Reaction energy: 0.97 ± 0.03 eV